Hydrogen shift, carried by another molecule: 4 computed examples (gas phase, electronic energies; reactants and products apart; closed-shell steps only; ±0.8 kcal/mol)

(barrier, reaction energy; kcal/mol)
C=C[C@@]12C[C@@H]1O2.[S-]c1c[nH+]oc1 | C=C[C@@]12C[C@@H]1O2.Sc1cnoc1 | 17.4 | -33.6
N#CCCNN.O=C=C1CCO1 | N=C=CCNN.O=C=C1CCO1 | 69.8 | 28.6
CC1C=CCC1.CN1N/C1=N/F | CC1C=CCC1.CN1N=C1NF | 54.4 | 11.4
CSC(C)(Cl)Cl.N=C/C(O)=C\S | CSC(C)(Cl)Cl.N=CC(=O)CS | 50.8 | -1.8